Loss of methanol, calculated barrier and reaction energy (gas phase, electronic energies; products apart; closed-shell steps only; machine-learned potential)

(barrier, reaction energy; kcal/mol)
COC(=C=C(C)N)C(C)C>>C=C(N)C#CC(C)C.CO  62.8 ± 0.7  +19.9 ± 0.7
O=CC(O)CO>>CO.O=CC=O  108.2 ± 0.2  +25.4 ± 0.2
COC(=C=C(C)N)C(C)C>>CC(=N)C#CC(C)C.CO  48.2 ± 0.7  +15.8 ± 0.7
C#CSC(C)(O)OC>>C#CSC(C)=O.CO  43.9 ± 0.6  +6.4 ± 0.6
CO[C@](C)(S)[C@@](C)(F)CN>>CC(=S)C(C)(F)CN.CO  35.3 ± 0.7  +11.9 ± 0.7
CON1C[C@](C)(Br)[C@@H]1Cl>>CC1(Br)CN=C1Cl.CO  61.3 ± 0.6  -17.3 ± 0.6
CO[C@]1(S)CCC2=C[C@@H]21>>CO.S=C1CCC2=CC12  41.0 ± 0.6  +14.1 ± 0.7
COC(C)(/N=N\O)OS>>C/C(=N\N=O)OS.CO  30.3 ± 0.6  +15.7 ± 0.7
C/N=C(/C)C(=N)CO>>C=NC(C)=C=N.CO  85.6 ± 0.6  +40.0 ± 0.6
CBO[C@H]([SiH3])[Si@@H](C)CO>>C=[SiH]C([SiH3])OBC.CO  94.2 ± 0.6  +51.6 ± 0.6